Computed reactions and their energies (gas phase, electronic energies; reactants and products apart; closed-shell steps only)

reactant: NC1(O)CC([SH:2])=[N:1]C1
product: NC1(O)CC(=[S:2])[NH:1]C1
bonds: broken S2–H3; formed N1–H3
reaction energy: -10.8 ± 0.6 kcal/mol

reactant: SC1=NC[C:2]([NH2:1])([OH:3])C1
product: SC1=NC[C:2](=[O:3])C1.[NH3:1]
bonds: broken N1–C2, O3–H4; formed N1–H4
reaction energy: +8.0 ± 0.6 kcal/mol

reactant: SC1=NC[C:2]([NH2:1])([OH:3])C1
product: SC1=NC[C:2](=[NH:1])C1.[OH2:3]
bonds: broken N1–H4, C2–O3; formed O3–H4
reaction energy: +12.7 ± 0.6 kcal/mol

reactant: N[C:1]1([OH:2])C[C:4](S)=N[CH2:3]1
product: N[C:1](C[CH:4](S)N=[CH2:3])=[O:2]
bonds: broken C1–C3, O2–H5; formed C4–H5
reaction energy: -0.5 ± 0.6 kcal/mol

reactant: N[C:1]1([OH:2])C[N:3]=C(S)[CH2:4]1
product: N[C:1](C[NH:3]C(S)=[CH2:4])=[O:2]
bonds: broken C1–C4, O2–H5; formed N3–H5
reaction energy: -0.8 ± 0.6 kcal/mol

reactant: NC1(O)CN=[C:1]([SH:2])[CH2:3]1
product: NC(O)(CN=[C:1]=[S:2])[CH3:3]
bonds: broken C1–C3, S2–H4; formed C3–H4
reaction energy: -3.0 ± 0.6 kcal/mol

reactant: CNO/C=N\[OH:3].PN[C:2](Br)=[O:1]
product: CNO/C=N\[O:3][C:2](Br)(NP)[OH:1]
bonds: broken O3–H4; formed O1–H4, C2–O3
reaction energy: +7.2 ± 0.8 kcal/mol

reactant: CC(=O)C(C)[SH:1].O=[N:2][PH:3]SCO
product: CC(=O)C(C)[S:1][N:2]=O.OCS[PH2:3]
bonds: broken S1–H4, N2–P3; formed S1–N2, H4–P3
reaction energy: +0.3 ± 2.2 kcal/mol

reactant: C[C:1](=O)[CH:2](C)[SH:3].OCS[PH:5]N=[O:4]
product: C[CH:1]=O.C[CH:2]=[S:3].OCS/[P:5]=N\[OH:4]
bonds: broken C1–C2, S3–H6, P5–H7; formed C1–H7, H6–O4
reaction energy: +14.5 ± 2.2 kcal/mol

reactant: CC(=N)C(C)[PH2:3].S=C=NS[CH:2]=[O:1]
product: CC(=N)[C@H](C)[PH:3][C@H:2](SN=C=S)[OH:1]
bonds: broken P3–H4; formed O1–H4, C2–P3
reaction energy: -13.4 ± 0.8 kcal/mol

reactant: CC(=N)C(C)[PH2:3].O=CSN=[C:1]=[S:2]
product: CC(=N)C(C)[PH:3][S:2]/[CH:1]=N/SC=O
bonds: broken P3–H4; formed C1–H4, S2–P3
reaction energy: -21.4 ± 0.8 kcal/mol

reactant: CC(=N)C(C)[PH2:3].O=[CH:1][S:2]N=C=S
product: CC(=N)C(C)[PH:3][S:2]N=C=S.O=[CH2:1]
bonds: broken C1–S2, P3–H4; formed C1–H4, S2–P3
reaction energy: -2.5 ± 0.8 kcal/mol